Calculated start, saddle point and product (electronic energies, gas phase; ±0.8 kcal/mol)

C=C(CC)O/C(C)=C(/O)NC → C=C(CC)OC(C)C(=O)NC ([1,3] hydrogen shift)

Reactant (Å):
C -0.518 1.778 0.124
C 0.031 0.988 -0.802
C 0.230 1.352 -2.237
C 1.709 1.458 -2.603
O 0.499 -0.282 -0.563
C 0.615 -0.676 0.773
C 1.881 -0.257 1.437
C -0.346 -1.480 1.254
O -0.370 -1.972 2.526
N -1.402 -1.965 0.503
C -2.733 -1.859 1.093
H -0.859 2.760 -0.163
H -0.632 1.461 1.149
H -0.243 0.587 -2.857
H -0.280 2.294 -2.430
H 2.220 0.518 -2.407
H 1.828 1.699 -3.658
H 2.193 2.238 -2.018
H 1.937 -0.579 2.477
H 2.743 -0.678 0.918
H 1.980 0.829 1.425
H 0.296 -1.515 3.043
H -1.355 -1.588 -0.431
H -2.776 -2.457 1.998
H -3.010 -0.830 1.337
H -3.453 -2.260 0.384

Transition state (Å), 41.3 kcal/mol above it:
C -0.733 1.991 0.335
C -0.022 1.293 -0.555
C 0.049 1.619 -2.016
C 1.475 1.872 -2.497
O 0.739 0.192 -0.282
C 0.740 -0.308 1.054
C 2.051 -1.039 1.255
C -0.424 -1.137 1.342
O -0.668 -1.055 2.606
N -1.183 -1.810 0.509
C -2.451 -2.412 0.881
H -1.281 2.856 -0.007
H -0.752 1.741 1.382
H -0.378 0.786 -2.579
H -0.578 2.491 -2.202
H 2.097 0.997 -2.328
H 1.485 2.104 -3.561
H 1.918 2.710 -1.960
H 2.038 -1.601 2.188
H 2.259 -1.733 0.432
H 2.867 -0.322 1.305
H 0.141 -0.171 2.511
H -0.884 -1.806 -0.452
H -2.299 -3.205 1.608
H -3.108 -1.660 1.312
H -2.912 -2.829 -0.011

Product (Å), at -29.2 kcal/mol:
C -0.849 1.812 0.337
C -0.070 1.184 -0.548
C 0.108 1.606 -1.973
C 1.540 2.040 -2.274
O 0.684 0.072 -0.288
C 0.764 -0.360 1.065
C 1.967 -1.274 1.173
C -0.493 -1.096 1.520
O -0.766 -1.189 2.705
N -1.212 -1.675 0.539
C -2.452 -2.355 0.836
H -1.390 2.689 0.014
H -0.976 1.492 1.360
H -0.162 0.767 -2.618
H -0.588 2.416 -2.183
H 2.239 1.233 -2.072
H 1.643 2.331 -3.319
H 1.816 2.893 -1.655
H 2.050 -1.646 2.191
H 1.860 -2.119 0.494
H 2.870 -0.727 0.913
H 0.883 0.504 1.720
H -0.980 -1.430 -0.408
H -2.285 -3.099 1.610
H -3.211 -1.659 1.194
H -2.808 -2.846 -0.064

Changing bonds at start, saddle and product (Å; atoms numbered as listed): O9–H22 0.96, 1.20, 2.56; C6–H22 2.44, 1.58, 1.09